Computed reactions, easiest found (gas phase, no zero-point energy; products apart; machine-learned potential)

C[C@]12SN1[C@H]2[C@H](N)P

| product | barrier (kcal/mol) | reaction energy (kcal/mol) |
|---|---|---|
| CC(=S)/N=C/C(N)P | 27.5 ± 2.1 | -37.6 ± 0.6 |
| C=C1SN[C@H]1[C@H](N)P | 68.6 ± 0.6 | -15.5 ± 0.6 |

* * *

C/C=C/N(CF)OCCl

| product | barrier (kcal/mol) | reaction energy (kcal/mol) |
|---|---|---|
| CC/C=N/CF.O=CCl | 25.6 ± 0.7 | -35.1 ± 0.6 |
| CC/C=N\CF.O=CCl | 31.2 ± 0.7 | -30.0 ± 0.6 |
| C=O.CC(Cl)/C=N\CF | 36.1 ± 0.7 | -17.2 ± 0.6 |
| CC(/C=N\CF)OCCl | 42.0 ± 2.1 | -29.9 ± 0.6 |